Loss of fluoromethane, calculated barrier and reaction energy (gas phase, electronic energies; products apart; closed-shell steps only; from a machine-learned potential, ±0.5 kcal/mol)

barrier, reaction energy in kcal/mol
C/C=C(/CC)C(C)CF>>C=C/C(=C\C)CC.CF  87.1  23.1
CSC1(F)CO1>>CF.S=C1CO1  85.3  23.5
NCCC(O)CF>>CF.NCCC=O  109.7  16.2
C/C=C(/CC)C(C)CF>>C=C/C(=C/C)CC.CF  81.7  22.3
CC(Cl)C(=N)CF>>CC(Cl)C#N.CF  89.4  12.3
CSC(C)(F)C[SiH3]>>CC(=S)C[SiH3].CF  84.3  22.8